Substituent effects on [R]C(O)(CP(C)C)OC (loss of methanol), calculated (electronic energies, gas phase; lowest routes found; machine-learned potential, ±3 kJ/mol)

R = trifluoromethoxy: COC(O)(CP(C)C)OC(F)(F)F → CO.CP(C)CC(=O)OC(F)(F)F

barrier, kJ/mol
COC(O)(CP(C)C)N(C)C → CN(C)C(=O)CP(C)C.CO: 152
COC(N)(O)CP(C)C → CO.CP(C)CC(N)=O: 156
COC(O)(CP(C)C)C1CC1 → CO.CP(C)CC(=O)C1CC1: 191
COC(O)CP(C)C → CO.CP(C)CC=O: 192
COC(O)(CP(C)C)OC(F)(F)F → CO.CP(C)CC(=O)OC(F)(F)F: 197
COC(O)(CP(C)C)C(F)(F)F → CO.CP(C)CC(=O)C(F)(F)F: 205